Easiest reactions found, calculated (gas phase, electronic energies; relative to the pair in contact; products in contact)

Reactions of COCCC(=O)F.[Cl-]

| product | barrier (kcal/mol) | reaction energy (kcal/mol) | kind |
|---|---|---|---|
| CCl.O=C(F)CC[O-] | 44.0 ± 0.6 | 39.1 ± 0.6 | substitution at carbon |
| COCCCl.[C-]#[O+].[F-] | 64.9 ± 0.6 | 43.3 ± 0.6 | loss of fluoride |
| C=C([O-])F.COCCl | 72.0 ± 0.6 | 37.2 ± 0.6 | substitution at carbon |

* * *

Reactions of C[O-].O=C(F)Cc1cccs1

| product | barrier (kcal/mol) | reaction energy (kcal/mol) | kind |
|---|---|---|---|
| CO.O=C(F)Cc1cc[c-]s1 | 1.0 ± 0.8 | -4.5 ± 0.8 | hydrogen transfer between molecules |

* * *

Reactions of N#CCCC(=O)F.[Cl-]

| product | barrier (kcal/mol) | reaction energy (kcal/mol) | kind |
|---|---|---|---|
| N#CC/C=C(\O)F.[Cl-] | 30.1 ± 0.6 | 12.1 ± 0.6 | hydrogen shift, carried by another molecule |
| O=C(F)CCCl.[C-]#N | 52.5 ± 0.6 | 36.2 ± 0.6 | substitution at carbon |
| C=C([O-])F.N#CCCl | 85.5 ± 2.1 | 49.4 ± 0.6 | substitution at carbon |

* * *

Reactions of CC(=O)[O-].O=C(F)CCF

| product | barrier (kcal/mol) | reaction energy (kcal/mol) | kind |
|---|---|---|---|
| CC(=O)O.[O-]/C(F)=C\CF | 9.5 ± 0.7 | 8.8 ± 0.7 | hydrogen transfer between molecules |
| CC(=O)OCCC([O-])(F)F | 29.3 ± 0.7 | 3.9 ± 0.7 |  |
| CC(=O)OCCF.[C-]#[O+].[F-] | 64.7 ± 0.7 | 32.6 ± 0.7 | loss of fluoride |

* * *

Reactions of C=C([O-])Cl.F

| product | barrier (kcal/mol) | reaction energy (kcal/mol) | kind |
|---|---|---|---|
| CC(=O)F.[Cl-] | 15.8 ± 0.4 | -20.8 ± 0.4 |  |

* * *

Reactions of CC(=O)F.C[S-]

| product | barrier (kcal/mol) | reaction energy (kcal/mol) | kind |
|---|---|---|---|
| CSC(C)([O-])F | 0.5 ± 0.4 | -4.9 ± 0.4 | addition |
| C=C([O-])F.CS | 6.8 ± 0.4 | 4.6 ± 0.4 | hydrogen transfer between molecules |
| CSC.[C-]#[O+].[F-] | 45.1 ± 0.4 | 8.8 ± 0.5 | loss of fluoride |